Computed reactions, easiest found (gas phase, no zero-point energy; products apart; closed-shell steps only)

Reactions of C=CSCCF

| product | barrier (kcal/mol) | reaction energy (kcal/mol) |
|---|---|---|
| C=CF.CC=S | 50.8 ± 0.5 | 20.6 ± 0.4 |
| C=CSC=C.F | 63.7 ± 0.4 | 11.9 ± 0.4 |
| C/C=[S+]/[CH-]CF | 80.1 ± 2.0 | 30.8 ± 0.4 |
| C=C.FCC=S | 89.0 ± 2.0 | 26.4 ± 0.4 |
| FC1CCCS1 | 91.2 ± 0.5 | -23.1 ± 0.4 |

* * *

Reactions of CC(Cl)N(N)C(N)N

| product | barrier (kcal/mol) | reaction energy (kcal/mol) |
|---|---|---|
| CC(Cl)N(N)C=N.N | 56.9 ± 0.6 | 11.1 ± 0.6 |
| C[C-](Cl)N([NH3+])C(N)N | 68.8 ± 0.6 | 64.5 ± 0.6 |
| CC(Cl)N=C(N)N.N | 74.4 ± 2.1 | -24.3 ± 0.6 |
| CC(N)Cl.N/C=N\N | 98.2 ± 0.6 | 7.6 ± 0.6 |

* * *

Reactions of CN(O)C(=O)CF

| product | barrier (kcal/mol) | reaction energy (kcal/mol) |
|---|---|---|
| C[NH+]([O-])C(=O)CF | 55.6 ± 0.5 | 28.9 ± 0.5 |
| C=NC(=O)CF.O | 70.2 ± 0.5 | -13.4 ± 0.5 |
| CO/C(CF)=N/O | 73.0 ± 0.5 | 14.0 ± 0.5 |
| C=NO.O=CCF | 82.3 ± 0.5 | 27.9 ± 0.5 |

* * *

Reactions of C[C@@H]1O[C@]1(C)C#CC#N

| product | barrier (kcal/mol) | reaction energy (kcal/mol) |
|---|---|---|
| C=COC(C)=C=CC#N | 48.9 ± 0.6 | -0.2 ± 0.6 |
| C=C(C#CC#N)C(C)O | 61.7 ± 0.7 | -9.9 ± 0.6 |
| CC1=C=C(C#N)OC1C | 64.2 ± 0.6 | 18.4 ± 0.6 |
| C[C@@H]1O[C@@]12CC2=C=C=N | 107.4 ± 0.6 | 52.5 ± 0.6 |